Lowest calculated barriers found (gas phase, no zero-point energy; reactants and products apart; closed-shell steps only; from a machine-learned potential, ±0.7 kcal/mol)

C=C1/C(=C/F)[C@@H](C)N[C@@H]1O
* C=C(C=O)/C(=C/F)C(C)N, activation energy 40 kcal/mol, energy change 5 kcal/mol
* C=C1C=NC(C)/C1=C\F.O, activation energy 49 kcal/mol, energy change 5 kcal/mol  (loss of water)
* C[C@H]1N[C@@H]2O[C@]2(C)/C1=C/F, activation energy 64 kcal/mol, energy change 8 kcal/mol
* C=C=C(CF)C(C)NC=O, activation energy 68 kcal/mol, energy change 5 kcal/mol
* C=C/C(=C\F)C(=C)C(N)O, activation energy 75 kcal/mol, energy change 12 kcal/mol
* C=C/C(=C/F)C(C)NC=O, activation energy 90 kcal/mol, energy change -8 kcal/mol
N=CC1CNOC(=O)O1
* O[C@@]12N=C[C@@H](CNO1)O2, activation energy 59 kcal/mol, energy change 7 kcal/mol
* O=C1ON/C=C\CNO1, activation energy 64 kcal/mol, energy change 46 kcal/mol  ([3,3] sigmatropic shift)
* O=C1N=CC(CNO)O1, activation energy 71 kcal/mol, energy change -7 kcal/mol
* N=C[C@@H]1CN2O[C@]2(O)O1, activation energy 75 kcal/mol, energy change 15 kcal/mol
* N=C/C=C/NOC(=O)O, activation energy 80 kcal/mol, energy change -4 kcal/mol
* C=NOC(=O)OCC=N, activation energy 111 kcal/mol, energy change 5 kcal/mol
BrCC1=NC1.COC#CNO
* COC(=C=NO)C1(CBr)CN1, activation energy 6 kcal/mol, energy change -58 kcal/mol  (addition)